Isomers by computed energy, kJ/mol (electronic energies, gas phase; best shapes found; ±1.8 kJ/mol)

| isomer | energy |
|---|---|
| CC(=S)C(F)F | 0 |
| C=C(S)C(F)F | 12 |
| C[C@@]1(F)S[C@H]1F | 25 |
| CC(S)=C(F)F | 29 |
| C/C(=C\F)SF | 79 |